Calculated relative energies of isomers, kcal/mol (gas phase, no zero-point energy; best shapes found)

| isomer | energy |
|---|---|
| CC1SSB(P)S1 | 0.0 |
| CC1(S)SB(P)S1 | 14.0 ± 0.5 |
| CC(=S)SB(P)S | 17.5 ± 0.5 |
| C=C(S)SB(P)S | 23.7 ± 0.5 |
| CC(=S)[SH+][B-](=P)S | 60.8 ± 0.5 |

| isomer | energy |
|---|---|
| CSC(C)(C)C(N)=S | 0.0 |
| CSCC(C)C(N)=S | 2.5 ± 0.6 |
| CSC(C)(C)C(=N)S | 11.1 ± 0.6 |
| CC1(C)SCC1(N)S | 15.8 ± 0.6 |

| isomer | energy |
|---|---|
| C[C@H]1C[C@@H](C)S[C@H]1C | 0.0 |
| C[C@H]1CCCS[C@H]1C | 0.4 ± 0.6 |
| C[C@H]1CCC[C@@]1(C)S | 5.0 ± 0.6 |
| C[C@@H]1C[C@H](C)[C@@H](S)C1 | 7.2 ± 0.6 |
| C=CC[C@H](C)[C@H](C)S | 20.6 ± 0.6 |
| C=CCC(C)CCS | 22.5 ± 0.6 |

| isomer | energy |
|---|---|
| O=C1CCC(=[OH+])O1 | 0.0 |
| O=C(O)CCC#[O+] | 13.4 ± 0.3 |
| OC1=CCC(=[OH+])O1 | 18.4 ± 0.3 |
| [O+]#CCC=C(O)O | 26.8 ± 0.3 |

| isomer | energy |
|---|---|
| CCC(/C=C(\C)N)=N\O | 0.0 |
| CC/C(=C/C(C)=N)NO | 5.1 ± 0.6 |
| CC/C(=C\C(C)=N)NO | 9.6 ± 0.6 |
| CCC(=C=C(C)N)NO | 29.9 ± 0.6 |

| isomer | energy |
|---|---|
| C=C1OCCC=C1CBr | 0.0 |
| C=CC1(Br)CCOC1=C | 6.2 ± 0.6 |
| C=CC(=C)C(=C)OCBr | 24.1 ± 0.6 |
| C=CC1=C(OCBr)CC1 | 26.0 ± 0.6 |